Lowest calculated barriers found (gas phase, no zero-point energy; relative to separate molecules; products apart, ions in contact)

reactant: C1=C2CCOC12.CC1=C(Cl)C1S
product: CC1=C(S)[C@@]1(Cl)[C@@]12CCO[C@@H]1C2
barrier: 37 ± 4 kJ/mol
reaction energy: -313 ± 4 kJ/mol

---

reactant: COC1C=C(CN)O1
product: CO/C=C/C(=O)CN
barrier: 57 ± 2 kJ/mol
reaction energy: -109 ± 2 kJ/mol

reactant: COC1C=C(CN)O1
product: C#CCN.COC=O
barrier: 244 ± 2 kJ/mol
reaction energy: 8 ± 2 kJ/mol

reactant: COC1C=C(CN)O1
product: C=O.NCC1C=CO1
barrier: 245 ± 2 kJ/mol
reaction energy: 75 ± 2 kJ/mol

---

reactant: CP(C)C1=C(O)C1F
product: CP(C)C1=CC1=O.F
barrier: 139 ± 2 kJ/mol
reaction energy: -1 ± 2 kJ/mol

reactant: CP(C)C1=C(O)C1F
product: CP(C)/C([C]O)=C/F
barrier: 207 ± 2 kJ/mol
reaction energy: 97 ± 2 kJ/mol

reactant: CP(C)C1=C(O)C1F
product: C.C/P=C1\C(=O)C1F
barrier: 253 ± 2 kJ/mol
reaction energy: 100 ± 2 kJ/mol

reactant: CP(C)C1=C(O)C1F
product: CP(C)C(=C=O)CF
barrier: 267 ± 3 kJ/mol
reaction energy: -145 ± 2 kJ/mol

reactant: CP(C)C1=C(O)C1F
product: CP(C)[C@@H]1C(=O)[C@H]1F
barrier: 290 ± 2 kJ/mol
reaction energy: -20 ± 2 kJ/mol

reactant: CP(C)C1=C(O)C1F
product: CP(C)C1=C(F)C1=O.[H][H]
barrier: 345 ± 2 kJ/mol
reaction energy: 108 ± 2 kJ/mol

---

reactant: C=NC(N)C=O.COc1nnsc1C
product: C=N/C(N)=C\[O-].COc1n[nH+]sc1C
barrier: 149 ± 4 kJ/mol
reaction energy: 139 ± 9 kJ/mol

reactant: C=NC(N)C=O.COc1nnsc1C
product: C=N[C@@H](N)C(=O)N1N=C(OC)[C@@H](C)S1
barrier: 225 ± 4 kJ/mol
reaction energy: -67 ± 4 kJ/mol

---

reactant: CN=C=N/C(OC)=C(/C)[SiH2]O
product: C\N=C/N=C(OC)\C(C)=[SiH]\O
barrier: 99 ± 3 kJ/mol
reaction energy: 31 ± 3 kJ/mol

reactant: CN=C=N/C(OC)=C(/C)[SiH2]O
product: CO/C(=N/C1=NC1)C(C)[SiH2]O
barrier: 238 ± 3 kJ/mol
reaction energy: 29 ± 3 kJ/mol

reactant: CN=C=N/C(OC)=C(/C)[SiH2]O
product: C/N=C\N=C=C(C)[SiH2]O.C=O
barrier: 243 ± 3 kJ/mol
reaction energy: 98 ± 3 kJ/mol

reactant: CN=C=N/C(OC)=C(/C)[SiH2]O
product: C=N[C]/N=C(/OC)C(C)[SiH2]O
barrier: 255 ± 3 kJ/mol
reaction energy: 97 ± 3 kJ/mol

---

reactant: C=C(O)O.O=NC(O)=C=S
product: O=N/C(O)=C/SCC(=O)O
barrier: 27 ± 3 kJ/mol
reaction energy: -232 ± 3 kJ/mol

---

reactant: CC(O)(Cl)SCN
product: CC(=O)SCN.Cl
barrier: 102 ± 2 kJ/mol
reaction energy: 3 ± 2 kJ/mol

reactant: CC(O)(Cl)SCN
product: C=N.CC(O)(S)Cl
barrier: 196 ± 3 kJ/mol
reaction energy: 111 ± 2 kJ/mol

reactant: CC(O)(Cl)SCN
product: CC(=O)Cl.NCS
barrier: 217 ± 2 kJ/mol
reaction energy: 37 ± 2 kJ/mol

reactant: CC(O)(Cl)SCN
product: C=C(O)Cl.NCS
barrier: 313 ± 9 kJ/mol
reaction energy: 123 ± 2 kJ/mol

reactant: CC(O)(Cl)SCN
product: C=C(Cl)SCN.O
barrier: 334 ± 2 kJ/mol
reaction energy: 88 ± 2 kJ/mol

---

reactant: CN1CCC1=O.NSCCCl
product: CN1CCC1(O)NSCCCl
barrier: 194 ± 3 kJ/mol
reaction energy: 16 ± 3 kJ/mol

reactant: CN1CCC1=O.NSCCCl
product: CCN(C)C(=O)NSCCCl
barrier: 278 ± 3 kJ/mol
reaction energy: -111 ± 3 kJ/mol

reactant: CN1CCC1=O.NSCCCl
product: CNCCC(=O)C(Cl)CSN
barrier: 290 ± 3 kJ/mol
reaction energy: -24 ± 3 kJ/mol

---

reactant: C/C=C1/COC1=C=S
product: C=CC1=C(C=S)OC1
barrier: 134 ± 2 kJ/mol
reaction energy: -45 ± 2 kJ/mol

reactant: C/C=C1/COC1=C=S
product: CC1C(=S)C2=C1CO2
barrier: 242 ± 3 kJ/mol
reaction energy: 147 ± 2 kJ/mol

reactant: C/C=C1/COC1=C=S
product: [C]1SCCC2=C1OC2
barrier: 299 ± 9 kJ/mol
reaction energy: 80 ± 2 kJ/mol

---

reactant: C[C@@]12C[C@]1(N)C[Si@H]2C#CF
product: C[C@@H]1CC(=N)C[Si@H]1C#CF
barrier: 206 ± 3 kJ/mol
reaction energy: -106 ± 3 kJ/mol

reactant: C[C@@]12C[C@]1(N)C[Si@H]2C#CF
product: CC1=C(N)CC[SiH]1C#CF
barrier: 314 ± 9 kJ/mol
reaction energy: -128 ± 3 kJ/mol

reactant: C[C@@]12C[C@]1(N)C[Si@H]2C#CF
product: C[Si@@H](C#CF)[C@]1(C)CC1=N
barrier: 397 ± 3 kJ/mol
reaction energy: 16 ± 3 kJ/mol

---

reactant: CCCO[C@@H](Br)[C@@H]1OC=C1C
product: CCCOC(Br)/C=C(\C)C=O
barrier: 118 ± 3 kJ/mol
reaction energy: -111 ± 3 kJ/mol

reactant: CCCO[C@@H](Br)[C@@H]1OC=C1C
product: CCCO[C@@H]1OC=C(C)[C@@H]1Br
barrier: 153 ± 3 kJ/mol
reaction energy: -108 ± 3 kJ/mol

reactant: CCCO[C@@H](Br)[C@@H]1OC=C1C
product: CCCO[C@@H]1C(C)=CO[C@H]1Br
barrier: 230 ± 3 kJ/mol
reaction energy: -97 ± 3 kJ/mol

---

reactant: CCN1[C]C=N1.NC1C=C(Cl)C1
product: CCN1N=C[C@@H]1[C@]1(N)C=C(Cl)C1
barrier: 25 ± 4 kJ/mol
reaction energy: -342 ± 4 kJ/mol